Computed reactions, easiest found (gas phase, electronic energies; reactants and products apart; closed-shell steps only; machine-learned potential)

Reactions of CCC(C)C#COCN
  C=N.CCC(C)C=C=O   Ea = 23 ± 1 kcal/mol   reaction energy -9 ± 1 kcal/mol
  CCC(C)C(=C=O)CN   Ea = 36 ± 1 kcal/mol   reaction energy -30 ± 1 kcal/mol  ([1,3] shift of a group)
  C=C.CC=C=COCN   Ea = 63 ± 1 kcal/mol   reaction energy +20 ± 1 kcal/mol  (loss of ethylene)
Reactions of C/N=C/COC.NN
  CNC(COC)NN   Ea = 40 ± 1 kcal/mol   reaction energy -16 ± 1 kcal/mol  (addition)
Reactions of C[C@]1(CO)C[C@H]1F
  C/C(=C/CF)CO   Ea = 68 ± 2 kcal/mol   reaction energy -6 ± 1 kcal/mol
  CC(/C=C/F)CO   Ea = 72 ± 1 kcal/mol   reaction energy -5 ± 1 kcal/mol
  CC1(CO)C=C1.F   Ea = 81 ± 1 kcal/mol   reaction energy +38 ± 1 kcal/mol  (loss of hydrogen fluoride)
  C[C@@]1(O)C[C@H](F)C1   Ea = 89 ± 2 kcal/mol   reaction energy -10 ± 1 kcal/mol
Reactions of CC(=O)C1=C(C)CCO1
  C=C1CCO/C1=C(\C)O   Ea = 38 ± 1 kcal/mol   reaction energy +14 ± 1 kcal/mol  ([1,5] hydrogen shift)
  CC(=O)C(=O)C1(C)CC1   Ea = 59 ± 1 kcal/mol   reaction energy +8 ± 1 kcal/mol  ([1,3] shift of a group)
  C=C(O)C1=C(C)CCO1   Ea = 68 ± 1 kcal/mol   reaction energy +12 ± 1 kcal/mol  ([1,3] hydrogen shift)